Calculated reactions (gas phase, electronic energies; relative to separate molecules; from a machine-learned potential)

CC(=O)[C:2](C)=[CH2:1].[N+](#[CH:3])[O-:4]>>CC(=O)[C:2]1(C)[CH2:1][CH:3]=N[O:4]1
formed C1–C3, C2–O4
barrier 10.1 ± 0.6 kcal/mol, energy change -45.7 ± 0.6 kcal/mol

CC(=O)[C:2](C)=[CH2:1].[N+](#[CH:3])[O-:4]>>CC(=O)[C:2]1(C)[CH2:1][O:4]N=[CH:3]1
formed C1–O4, C2–C3
barrier 12.4 ± 0.7 kcal/mol, energy change -40.6 ± 0.6 kcal/mol

C=C(C)[C:1](C)=[O:2].[N+](#[CH:3])[O-:4]>>C=C(C)[C:1]1(C)[O:2][CH:3]=N[O:4]1
formed C1–O4, O2–C3
barrier 15.5 ± 0.6 kcal/mol, energy change -32.1 ± 0.6 kcal/mol

C#[N+][O-:2].CC(=O)C(C)=[CH2:1]>>C#[N+][O:2][CH2:1]/C(C)=C(\C)[O-]
formed C1–O2
barrier 41.2 ± 0.6 kcal/mol, energy change 39.2 ± 2.1 kcal/mol